Calculated reactions and barriers (gas phase, no zero-point energy; products apart; closed-shell steps only; from a machine-learned potential)

C=C[C@H](C)CCC(=O)[C@H:1]([NH2:2])[OH:3] → C=CC(C)CCC(=O)[CH:1]=[O:3].[NH3:2] (loss of ammonia): broken C1–N2, O3–H4; formed N2–H4; barrier 182 ± 3 kJ/mol, ΔE +70 ± 3 kJ/mol

C=C[C@H](C)CCC(=O)[C@H:1]([NH2:2])[OH:3] → C=CC(C)CCC(=O)[CH:1]=[NH:2].[OH2:3] (loss of water): broken C1–O3, N2–H4; formed O3–H4; barrier 260 ± 3 kJ/mol, ΔE +73 ± 3 kJ/mol


C[C:2]1([CH3:1])CC(=C=S)C[O:3]1 → C[C:2](CC(=C=S)C[OH:3])=[CH2:1] (rearrangement): broken C1–H4, C2–O3; formed O3–H4; barrier 273 ± 3 kJ/mol, ΔE +53 ± 3 kJ/mol

CC1(C)CC(=[C:1]=S)[CH2:2][O:3]1 → CC1(C)CC(=[CH2:2])[C:1](=S)[O:3]1 ([1,3] shift of a group): broken C2–O3; formed C1–O3; barrier 298 ± 9 kJ/mol, ΔE -88 ± 3 kJ/mol

CC1(C)OCC(=[C:2]=S)[CH2:1]1 → CC1(C)OCC([CH:2]=S)=[CH:1]1 ([1,3] hydrogen shift): broken C1–H3; formed C2–H3; barrier 300 ± 3 kJ/mol, ΔE -27 ± 3 kJ/mol

C[C:1]1([CH3:2])OCC(=[C:4]=S)[CH2:3]1 → C[C:1](OCC(=[CH2:3])[CH:4]=S)=[CH2:2] (rearrangement): broken C1–C3, C2–H5; formed C4–H5; barrier 316 ± 3 kJ/mol, ΔE +62 ± 3 kJ/mol

C[C:1]1(C)[CH2:2]C(=C=S)C[O:3]1 → C[C:1](C)=[CH:2]C(=C=S)C[OH:3] (rearrangement): broken C1–O3, C2–H4; formed O3–H4; barrier 332 ± 3 kJ/mol, ΔE +39 ± 3 kJ/mol